Ring closure (ring of 4), calculated barrier and reaction energy (electronic energies, gas phase; machine-learned potential)

(barrier, reaction energy; kcal/mol)
COC([O-])/C=C/CF>>CO[C@@H]1[CH-][C@H](CF)O1  54.0 ± 0.6  41.2 ± 0.6
C=C(Br)/C=C(\Cl)CNPCl>>ClPNCC1(Cl)C=C(Br)C1  47.6 ± 0.7  3.4 ± 0.7
C=NC(=C(C)C)C(C)N>>CC(N)C1=NCC1(C)C  38.8 ± 0.6  -2.0 ± 0.7
C=C/C=C/C(CC)CN>>CC[C@@H](CN)[C@H]1C=CC1  47.6 ± 0.6  15.1 ± 0.6
C=C(N=C=C=O)OC>>COC1=NC(=C=O)C1  27.2 ± 2.1  -18.0 ± 0.6
COC/C=N/C(C)=S>>COCC1N=C(C)S1  20.6 ± 0.6  -2.2 ± 0.6
C=C(C)/N=C(/CSC)C(=O)Br>>CSCC1(C(=O)Br)CC(C)=N1  30.2 ± 0.8  0.7 ± 0.8
C=C(Cl)C(=C)C#CC>>CC#CC1=C(Cl)CC1  42.2 ± 0.6  5.1 ± 0.6
C=CC=C=C=S>>S=C=C1C=CC1  36.9 ± 0.5  3.9 ± 0.4
C/C=C(NC)\C(C)=C\F>>CNC1=C(C)[C@@H](F)[C@H]1C  37.0 ± 0.6  0.0 ± 0.6